Computed reactions, easiest found (electronic energies, gas phase; relative to separate molecules; ±0.04 eV)

Reactions of C=CC(=C)OC.[SiH3]C1CN1
1. C/C=C(\C[SiH2]C1CN1)OC; barrier 1.46 eV, reaction energy -1.31 eV
2. C/C=C(/C[SiH2]C1CN1)OC; barrier 2.07 eV, reaction energy -1.25 eV
3. CO/C(C)=C\C[SiH2]C1CN1; barrier 2.13 eV, reaction energy -1.24 eV
4. CO/C(C)=C/C[C@H]1N[C@@H]1[SiH3]; barrier 2.50 eV, reaction energy -1.07 eV


Reactions of C=CC(=C)OC.O=C(O)CC1CN1
1. COC1=CCO[C@](O)(C[C@@H]2CN2)C1; barrier 1.58 eV, reaction energy -0.44 eV


Reactions of C=CN(C)C.FC(F)(F)C1CN1
1. C[C@H](N(C)C)N1C[C@@H]1C(F)(F)F; barrier 1.80 eV, reaction energy -0.85 eV
2. C[C@H](N(C)C)[C@@]1(C(F)(F)F)CN1; barrier 2.43 eV, reaction energy -0.88 eV


Reactions of C=CN(C)C.c1csc(C2CN2)c1
1. C[C@H](N(C)C)N1C[C@H]1c1cccs1; barrier 1.85 eV, reaction energy -0.92 eV
2. CN(C)CCC1C=CS/C1=C1/CN1; barrier 2.43 eV, reaction energy 0.35 eV
3. CN(C)CCN1CC1c1cccs1; barrier 3.03 eV, reaction energy -0.65 eV